Calculated reactions, lowest barriers found (gas phase, electronic energies; relative to separate molecules; products apart, ions in contact)

reaction, reaction energy, barrier (kcal/mol)
C=C(O)SCC>>C=C.CC(O)=S,9.1 ± 0.4,40.9 ± 0.4
C=C(O)SCC>>C=C=O.CCS,14.6 ± 0.4,46.5 ± 0.4
C=C(O)SCC>>CCSC(C)=O,-21.1 ± 0.4,49.1 ± 0.4
C=C(O)SCC>>CCCC(O)=S,-16.4 ± 0.4,70.6 ± 2.0
C=C(O)SCC>>C#CO.CCS,48.2 ± 0.4,93.5 ± 0.4
C[BH2-]/[O+]=C(/F)CN>>CBOC(F)CN,-39.4 ± 0.5,10.8 ± 0.5
C[BH2-]/[O+]=C(/F)CN>>CBO/C(F)=C\N.[H][H],3.7 ± 0.5,33.7 ± 0.5
C[BH2-]/[O+]=C(/F)CN>>BC.F.NC=C=O,42.7 ± 0.5,68.3 ± 0.5
C/C=C(/C)O/N=C\F>>CC(=O)C(C)/N=C\F,-47.3 ± 0.6,31.3 ± 2.1
C/C=C(/C)O/N=C\F>>F.[C-]#[N+]O/C(C)=C\C,35.2 ± 0.6,70.7 ± 0.6
C/C=C(/C)O/N=C\F>>C/C=C(/C)ON[C]F,33.9 ± 0.6,71.2 ± 0.6
C/C=C(/C)O/N=C\F>>C=C=CC.O=NCF,49.0 ± 0.6,78.7 ± 0.6
C/C=C(/C)O/N=C\F>>C=C=CC.O/N=C\F,31.1 ± 0.6,80.2 ± 0.6
Cc1nc(P)co1.FC1=C=NNC1>>C[C@]12N=C(P)[C@H](O1)C1=NNC[C@]12F,-61.2 ± 0.9,1.3 ± 1.0
Cc1nc(P)co1.FC1=C=NNC1>>C[C@]12N=C(P)[C@H](O1)[C@]1(F)CNN=C12,-61.4 ± 0.9,7.0 ± 2.2
C[C@H](N)[C@@](O)(Cl)CBr>>CC(N)C(=O)CBr.Cl,13.9 ± 0.6,38.4 ± 0.6
C[C@H](N)[C@@](O)(Cl)CBr>>CC(N)/C(O)=C/Br.Cl,20.7 ± 0.6,43.5 ± 0.6
C[C@H](N)[C@@](O)(Cl)CBr>>C[C@H](N)[C@@](Cl)(Br)CO,8.3 ± 0.6,68.0 ± 0.7
C[C@H](N)[C@@](O)(Cl)CBr>>CC([NH3+])C(=O)CBr.[Cl-],3.6 ± 0.6,73.0 ± 0.6
C[C@H](N)[C@@](O)(Cl)CBr>>CC(N)/C(Cl)=C/Br.O,22.4 ± 0.6,82.5 ± 0.6
N[C@]1(Br)CC[C@@H](O)O1>>Br.N=C1CCC(O)O1,12.2 ± 0.7,16.0 ± 0.6
N[C@]1(Br)CC[C@@H](O)O1>>NC(O)(Br)CCC=O,4.9 ± 0.6,50.6 ± 0.6